Computed barriers and reaction energies (gas phase, no zero-point energy; relative to separate molecules; ±0.9 kcal/mol)

reactant: CO/[CH:4]=C/C=[CH2:3].O=C(F)CC[C:1]#[CH:2]
product: CO[CH:4]1C=C[CH2:3][CH:2]=[C:1]1CCC(=O)F
bonds: formed C1-C4, C2-C3
barrier: 24.3 kcal/mol
reaction energy: -55.8 kcal/mol